Calculated reactions and barriers (electronic energies, gas phase; reactants and products apart; closed-shell steps only; from a machine-learned potential)

C/[B-:2](C#[O+])=[CH:3]\F.N=COC[N+]#[C-:1]>>C[B-:2]1(C#[O+])/[C:1](=N/COC=N)[CH:3]1F
formed C1-B2, C1-C3
barrier 93 ± 9 kJ/mol, reaction energy -44 ± 4 kJ/mol

C/[B-](=C\F)[C:3]#[O+:4].N=CO[CH2:1][N+]#[C-:2]>>C[B-](=C\F)/[CH:3]=[O+:4]/[C:2]/N=[CH:1]\OC=N
broken C1-H5; formed C2-O4, H5-C3
barrier 299 ± 4 kJ/mol, reaction energy 178 ± 4 kJ/mol


C[Si:1](C)(Cl)[CH3:2].[ClH:3]>>C[Si:1](C)(Cl)[Cl:3].[CH4:2]
broken Si1-C2, Cl3-H4; formed Si1-Cl3, C2-H4
barrier 158 ± 2 kJ/mol, reaction energy -108 ± 2 kJ/mol

C[Si](C)(Cl)[CH3:1].[ClH:2]>>C[Si](C)(Cl)[CH2:1][Cl:2].[H:3][H:4]
broken C1-H3, Cl2-H4; formed C1-Cl2, H3-H4
barrier 433 ± 2 kJ/mol, reaction energy 90 ± 2 kJ/mol


CC1(S)C[P:2]([SH:3])[CH2:1]1>>CC(S)(C[P:2]=[S:3])[CH3:1]
broken C1-P2, S3-H4; formed C1-H4
barrier 231 ± 2 kJ/mol, reaction energy -14 ± 2 kJ/mol

SP1C[C:2]([CH3:1])([SH:3])C1>>SP1C[C:2](=[CH2:1])C1.[SH2:3]
broken C1-H4, C2-S3; formed S3-H4
barrier 269 ± 2 kJ/mol, reaction energy 94 ± 2 kJ/mol

C[C:1]1([SH:2])CP(S)[CH2:3]1>>C[C:1](CP(S)[CH3:3])=[S:2]
broken C1-C3, S2-H4; formed C3-H4
barrier 288 ± 2 kJ/mol, reaction energy -15 ± 2 kJ/mol

CC1(S)C[P:2]([SH:3])[CH2:1]1>>CC1(S)C[P:2]=[CH:1]1.[SH2:3]
broken C1-H4, P2-S3; formed S3-H4
barrier 293 ± 2 kJ/mol, reaction energy 155 ± 2 kJ/mol


C[C:1]1=C(N)[PH:2]1.N=C1C[CH:3]=[CH:4]N1>>C[C@:1]1([C@H:4]2NC(=N)C[CH2:3]2)C(N)=[P:2]1
broken P2-H5; formed C1-C4, H5-C3
barrier 89 ± 3 kJ/mol, reaction energy -136 ± 3 kJ/mol

C1=CN[C:4](=[NH:3])C1.C[C:1]1=C([NH2:2])P1>>C[C@:1]1([C@:4]2([NH2:3])CC=CN2)PC1=[NH:2]
broken N2-H5; formed C1-C4, H5-N3
barrier 90 ± 3 kJ/mol, reaction energy -56 ± 3 kJ/mol


NC[C:1]1(CF)[CH2:2][CH2:3][CH2:4]1>>NC[C:1](CF)=[CH2:2].[CH2:3]=[CH2:4]
broken C1-C4, C2-C3
barrier 283 ± 9 kJ/mol, reaction energy 100 ± 2 kJ/mol

NC[C:1]1([CH2:2][F:3])CC[CH2:4]1>>NC[C:1](CC[CH2:4][F:3])=[CH2:2]
broken C1-C4, C2-F3; formed F3-C4
barrier 359 ± 2 kJ/mol, reaction energy -12 ± 2 kJ/mol

FC[C:3]1([CH2:2][NH2:1])CCC1>>FC[CH:3]1CCC1.[NH:1]=[CH2:2]
broken N1-H4, C2-C3; formed C3-H4
barrier 443 ± 3 kJ/mol, reaction energy 103 ± 2 kJ/mol


CC(C)(F)[CH3:3].S=[C:1]=NC=[S:2]>>CC(C)(F)[CH2:3][C:1](=S)/N=C\[SH:2]
broken C3-H4; formed C1-C3, S2-H4
barrier 226 ± 3 kJ/mol, reaction energy -30 ± 3 kJ/mol

C[C:4](C)([CH3:3])[F:5].S=CN=[C:2]=[S:1]>>C[C:4](C)=[CH2:3].S=C/N=[C:2](/[SH:1])[F:5]
broken C3-H6, C4-F5; formed S1-H6, C2-F5
barrier 226 ± 3 kJ/mol, reaction energy 99 ± 3 kJ/mol

CC(C)(F)[CH3:3].S=C=N[CH:1]=[S:2]>>CC(C)(F)[CH2:3][CH:1](N=C=S)[SH:2]
broken C3-H4; formed C1-C3, S2-H4
barrier 290 ± 3 kJ/mol, reaction energy -71 ± 3 kJ/mol

CC(C)(F)[CH3:3].S=C[N:2]=[C:1]=S>>CC(C)(F)[CH2:3][C:1](=S)[NH:2]C=S
broken C3-H4; formed C1-C3, N2-H4
barrier 325 ± 3 kJ/mol, reaction energy -86 ± 3 kJ/mol


N[C:1]1=[N:2][C]CC1>>N[C:1]CCC#[N:2]
broken C1-N2
barrier 93 ± 2 kJ/mol, reaction energy -58 ± 2 kJ/mol

NC1=N[C:2][CH2:1]C1>>NC1=N[CH:2]=[CH:1]C1
broken C1-H3; formed C2-H3
barrier 94 ± 2 kJ/mol, reaction energy -220 ± 2 kJ/mol

NC1=N[C][CH2:2][CH2:1]1>>NC(N=C=[CH2:2])=[CH2:1]
broken C1-C2
barrier 112 ± 2 kJ/mol, reaction energy -84 ± 2 kJ/mol


CC1(S)[CH2:1][O:2][O:3][C:4](=O)[S:5]1>>C[C@]1(S)[C@H:1]([OH:2])[S:5]1.O=[C:4]=[O:3]
broken C1-H6, O2-O3, C4-S5; formed C1-S5, O2-H6
barrier 188 ± 3 kJ/mol, reaction energy -262 ± 3 kJ/mol

CC1(S)SC(=[O:4])[O:3][O:2][CH2:1]1>>CC(S)(SC(=[O:3])[OH:4])[CH:1]=[O:2]
broken C1-H5, O2-O3; formed O4-H5
barrier 219 ± 9 kJ/mol, reaction energy -266 ± 3 kJ/mol

C[C:1]1([SH:2])COOC(=O)[S:3]1>>C[C:1](COOC(=O)[SH:3])=[S:2]
broken C1-S3, S2-H4; formed S3-H4
barrier 220 ± 3 kJ/mol, reaction energy 51 ± 3 kJ/mol


CSC/[C:1](=C\N(C)[OH:2])CO>>CSC[CH:1](/C=[N+](/C)[O-:2])CO
broken O2-H3; formed C1-H3
barrier 141 ± 3 kJ/mol, reaction energy -23 ± 3 kJ/mol

CSC/[C:1](=C\[N:2](C)[OH:3])CO>>CSC[C:1](/C=[N:2]/C)(CO)[OH:3]
broken N2-O3; formed C1-O3
barrier 185 ± 3 kJ/mol, reaction energy -179 ± 3 kJ/mol

CS[CH2:1]/C(=C\[N:2](C)[OH:3])CO>>CS/[CH:1]=C(/C=[N:2]\C)CO.[OH2:3]
broken C1-H4, N2-O3; formed O3-H4
barrier 229 ± 3 kJ/mol, reaction energy -90 ± 3 kJ/mol

CSC/[C:1](C[OH:3])=[CH:2]\N(C)O>>CSC[CH:1](C[OH:3])[C:2]N(C)O
broken C2-H4, O3-H5; formed C1-H5, O3-H4
barrier 297 ± 3 kJ/mol, reaction energy 105 ± 3 kJ/mol

CSC/[C:1](=C\N(C)O)[CH2:2][OH:3]>>CSC/[CH:1]=C\N(C)O.[CH2:2]=[O:3]
broken C1-C2, O3-H4; formed C1-H4
barrier 311 ± 3 kJ/mol, reaction energy 84 ± 3 kJ/mol


C[OH:3].C[Si:1](C)(CC(N)=O)[Cl:2]>>C[Si:1](C)(CC(N)=O)[O:3]C.[ClH:2]
broken Si1-Cl2, O3-H4; formed Si1-O3, Cl2-H4
barrier 93 ± 3 kJ/mol, reaction energy 6 ± 3 kJ/mol

C[OH:3].C[Si](C)(Cl)C[C:1](N)=[O:2]>>C[Si](C)(Cl)C[C:1](N)([OH:2])[O:3]C
broken O3-H4; formed C1-O3, O2-H4
barrier 168 ± 3 kJ/mol, reaction energy 12 ± 3 kJ/mol

C[Si:1](C)(CC(N)=O)[Cl:2].[CH3:3][OH:4]>>C[Si:1](C)(CC(N)=O)[OH:4].[Cl:2][CH3:3]
broken Si1-Cl2, C3-O4; formed Si1-O4, Cl2-C3
barrier 263 ± 3 kJ/mol, reaction energy -32 ± 3 kJ/mol

C[Si:1](Cl)(CC(N)=O)[CH3:2].[CH3:3][OH:4]>>C[Si:1](Cl)(CC(N)=O)[OH:4].[CH3:2][CH3:3]
broken Si1-C2, C3-O4; formed Si1-O4, C2-C3
barrier 388 ± 3 kJ/mol, reaction energy -170 ± 3 kJ/mol


C[Si](C)(C)C[OH:3].O=C=NN=[C:2]=[CH2:1]>>C[Si](C)(C)C[O:3]/[C:2](=N\N=C=O)[CH3:1]
broken O3-H4; formed C1-H4, C2-O3
barrier 164 ± 4 kJ/mol, reaction energy -170 ± 4 kJ/mol


CSC[Si:1](C)(C)[Cl:2].[O+](=[CH2:3])[O-:4]>>CSC[Si:1](C)(C)[O:4]O[CH2:3][Cl:2]
broken Si1-Cl2; formed Si1-O4, Cl2-C3
barrier 23 ± 3 kJ/mol, reaction energy -183 ± 3 kJ/mol

C=[O+:2][O-:3].C[Si](C)(Cl)C[S:1]C>>C=[O:2].C[Si](C)(Cl)C[S:1](C)=[O:3]
broken O2-O3; formed S1-O3
barrier 26 ± 3 kJ/mol, reaction energy -334 ± 3 kJ/mol

CS[CH2:1][Si](C)(C)Cl.[O+](=[CH2:2])[O-:3]>>CS[CH:1]([Si](C)(C)Cl)[CH2:2]O[OH:3]
broken C1-H4; formed C1-C2, H4-O3
barrier 86 ± 3 kJ/mol, reaction energy -217 ± 3 kJ/mol

CSC[Si:1](C)(Cl)[CH3:2].[O+](=[CH2:3])[O-:4]>>CSC[Si:1](C)(Cl)[O:4]O[CH2:3][CH3:2]
broken Si1-C2; formed Si1-O4, C2-C3
barrier 91 ± 3 kJ/mol, reaction energy -310 ± 3 kJ/mol